[R]C=C=C with methylenetrimethylphosphorane ([2+2] cycloaddition): calculated barriers against R (gas phase, no zero-point energy; relative to separate molecules; lowest routes found; machine-learned potential, ±0.6 kcal/mol)

R = amino: C=C=CN.C=P(C)(C)C → C=C1C(N)CP1(C)(C)C

R,barrier / kcal/mol,reaction energy / kcal/mol
acetoxy,18.0,-27.6
hydroxy,18.2,-23.6
amino,23.5,-21.6
H,31.0,-20.7
cyclopropyl,33.3,-19.9